Loss of ethane: 5 computed examples (electronic energies, gas phase; products apart; closed-shell steps only; machine-learned potential)

(barrier, reaction energy; kcal/mol)
CCO/C(N)=N\CCN → CC.NC/C=N\C(N)=O: 64.2 ± 0.7, -5.7 ± 0.6
CCC1(O)OCC=C1SC → CC.CSc1ccoc1O: 73.9 ± 0.7, 10.8 ± 0.7
CCC1(C)N=NCC1(C)C → CC.CC1=NN=CC1(C)C: 74.4 ± 2.1, 11.8 ± 0.7
CC[C@@H]1NC[SiH2]C[C@H]1C → CC.CC1C=NC[SiH2]C1: 103.2 ± 0.6, 16.5 ± 0.6
CCC(C)/C=C/Cl → CC.CC=C=CCl: 125.5 ± 0.5, 36.1 ± 0.5